Loss of water: 6 computed examples (electronic energies, gas phase; products apart, ions in contact; closed-shell steps only)

(barrier, reaction energy; kJ/mol)
CC(O)N(O)C(=C=O)ON>>CC1N=C(ON)C(=O)O1.O  85 ± 4  -309 ± 3
CS(=O)(=O)CC(O)=[OH+]>>CS(=O)(=O)CC#[O+].O  257 ± 2  +106 ± 2
OCCCC(O)=[OH+]>>O.[O+]#CCCCO  278 ± 1  +91 ± 1
CC(O)C(=O)/C(O)=C/F>>C=CC(=O)/C(O)=C/F.O  304 ± 3  +51 ± 3
N[C@H]([C@H](O)CO)C(N)(N)[SiH3]>>C=C(O)C(N)C(N)(N)[SiH3].O  319 ± 3  +24 ± 3
C[C@H]1[C@@H](F)[C@@H]1[C@@H](O)S>>C[C@@H]1/C(=C\S)[C@@H]1F.O  322 ± 2  +102 ± 2